Calculated relative energies of isomers, kcal/mol (gas phase, electronic energies; best shapes found; from a machine-learned potential)

| isomer | energy |
|---|---|
| CC[Si](O)(F)CC | 0.0 |
| CC[Si](C)(O)CF | 53.1 ± 0.5 |
| C[CH-][Si](C)([OH2+])CF | 124.1 ± 0.5 |

| isomer | energy |
|---|---|
| CCC1=C(S)OCC(C)=C1 | 0.0 |
| C=C1C=C(CC)C(S)OC1 | 3.0 ± 0.7 |
| CCC1=COCC(CS)=C1 | 3.3 ± 0.7 |
| C=C1CO[C@@H]2S[C@]2(CC)C1 | 5.2 ± 0.7 |
| CC1=CC2(CC2)C(S)OC1 | 11.2 ± 0.7 |
| C=C(/C=C/CC)COC=S | 13.1 ± 0.7 |
| C=C(/C=C(\C=S)CC)CO | 15.9 ± 0.7 |

| isomer | energy |
|---|---|
| CC(N)C#CC(C)(C)C(C)C | 0.0 |
| CC1N/C1=C/C(C)(C)C(C)C | 8.7 ± 0.8 |
| CC(C)C(C)(C)/C=C1/CC1N | 8.9 ± 0.8 |

| isomer | energy |
|---|---|
| CC[C@@H]1C=N[C@H](O)S1 | 0.0 |
| CC/C(S)=C/N=C/O | 6.2 ± 0.6 |
| CCC(C=N)SC=O | 7.4 ± 0.6 |
| CCC(S)/C=N\C=O | 7.8 ± 0.6 |
| CCC(C=S)/N=C/O | 12.1 ± 0.6 |

| isomer | energy |
|---|---|
| CCCCB=O | 0.0 |
| CC1CCBO1 | 12.1 ± 0.4 |
| CB1CC(C)O1 | 17.9 ± 0.4 |
| C/C=C/CBO | 20.3 ± 0.4 |
| C/C=C\CBO | 20.4 ± 0.4 |
| C=CCCBO | 23.6 ± 0.4 |
| BOC(C)C=C | 41.2 ± 0.4 |
| CC1=[O+][BH2-]CC1 | 44.7 ± 0.4 |

| isomer | energy |
|---|---|
| C[C@@H]1CO[C@@H](O)C1 | 0.0 |
| C[C@@H]1CO[C@H](O)C1 | 0.3 ± 0.3 |
| CC(CO)CC=O | 6.8 ± 0.3 |
| CC(/C=C/O)CO | 15.0 ± 0.3 |